Lowest calculated barriers found (electronic energies, gas phase; reactants and products apart; closed-shell steps only)

**CN(OC(F)(Cl)Cl)C1=CC1**

| product | reaction energy (kcal/mol) | barrier (kcal/mol) |
|---|---|---|
| C=C/C(Cl)=N/C.O=C(F)Cl | -82 ± 1 | 21 ± 1 |
| C/N=C1\CC1Cl.O=C(F)Cl | -52 ± 1 | 27 ± 1 |
| C=C/C(=N/C)OC(F)(Cl)Cl | -72 ± 1 | 29 ± 1 |
| C/N=C1/CC1Cl.O=C(F)Cl | -52 ± 1 | 31 ± 1 |

**C=C=C(O)[C@@H]1C[C@@]1(N)O**

| product | reaction energy (kcal/mol) | barrier (kcal/mol) |
|---|---|---|
| C=C/C(O)=C\CC(=N)O | -41 ± 1 | 22 ± 1 |
| C=C=C(O)C1CC1=N.O | 24 ± 1 | 67 ± 1 |
| C#C/C(O)=C/C(C)(N)O | -12 ± 1 | 69 ± 1 |

**C/C(O)=C\CF.NNSC(=O)S**

| product | reaction energy (kcal/mol) | barrier (kcal/mol) |
|---|---|---|
| CC(O)(CCF)SC(=O)SNN | -22 ± 1 | 24 ± 1 |
| C=C(O)[C@@H](CF)[C@@](O)(S)SNN | 0 ± 1 | 36 ± 1 |
| C[C@@](O)(/C=C\F)[C@@](O)(S)SNN | 7 ± 1 | 53 ± 1 |
| CC(=O)[C@@H](CF)O[C@H](S)SNN | 1 ± 1 | 61 ± 1 |

**NCCN1CC1S**

| product | reaction energy (kcal/mol) | barrier (kcal/mol) |
|---|---|---|
| NCCNCC=S | -9 ± 1 | 31 ± 1 |
| NC/C=N/C[CH-][SH2+] | 46 ± 1 | 53 ± 1 |
| NCCNC[C]S | 36 ± 1 | 60 ± 1 |
| NCC/N=C/CS | -18 ± 1 | 60 ± 2 |
| SC1CNCCN1 | -27 ± 1 | 61 ± 1 |
| CN(C=S)CCN | -27 ± 1 | 62 ± 1 |
| CC(S)/N=C/CN | -18 ± 1 | 67 ± 2 |

**C#C[C@@]1(NC)[C@@H]2N[C@@H]2N1C**

| product | reaction energy (kcal/mol) | barrier (kcal/mol) |
|---|---|---|
| C#C/C(=C\N/C=N\C)NC | -34 ± 1 | 39 ± 2 |
| C#CC(NC)(NC)C1C=N1 | -1 ± 1 | 47 ± 1 |
| C=C1N(C)[C@@]12[C@@H]1N[C@@H]1N2C | 4 ± 1 | 89 ± 1 |

**C=C(C=S)SC.COCCNN**

| product | reaction energy (kcal/mol) | barrier (kcal/mol) |
|---|---|---|
| COC(CNN)C/C(=C\S)SC | -22 ± 1 | 48 ± 1 |
| C=CSC.COCCN(N)C=S | -13 ± 1 | 61 ± 1 |

**CCB(N)OC.COC/C=C/N**

| product | reaction energy (kcal/mol) | barrier (kcal/mol) |
|---|---|---|
| CCB(NC(CN)COC)OC | -13 ± 1 | 79 ± 1 |

**CC1=C(SN(C)N)NNC1**

| product | reaction energy (kcal/mol) | barrier (kcal/mol) |
|---|---|---|
| CC1C[N-][NH+]=C1SN(C)N | 9 ± 1 | 52 ± 1 |